Computed activation energies (gas phase, no zero-point energy; closed-shell steps only)

Start: FC(F)(F)C1CN1C(F)(F)F
* C=[N+]([CH-]C(F)(F)F)C(F)(F)F, barrier 210 ± 4 kJ/mol  (ring opening)
* FCC(N=C(F)F)C(F)(F)F, barrier 300 ± 3 kJ/mol
* F.F[C-](F)[N+]1=C(C(F)(F)F)C1, barrier 302 ± 3 kJ/mol  (loss of hydrogen fluoride)
* FC(F)(F)C1[CH-][NH+]1C(F)(F)F, barrier 306 ± 3 kJ/mol  ([1,2] hydrogen shift)
* FC(F)(F)[C-]1C[NH+]1C(F)(F)F, barrier 326 ± 3 kJ/mol  ([1,2] hydrogen shift)
* FC(F)(F)C/C=N/C(F)(F)F, barrier 328 ± 9 kJ/mol
* FC1CN(C(F)(F)F)C1(F)F, barrier 355 ± 3 kJ/mol
* F.FC(F)=C1CN1C(F)(F)F, barrier 358 ± 3 kJ/mol  (loss of hydrogen fluoride)

Start: N#CN1CC1Cc1ccccc1
* N=C=NC/C=C/c1ccccc1, barrier 149 ± 4 kJ/mol

Start: CC(=O)CN1CC1c1ccc(F)cc1
* C=C(C)O.Fc1ccc(C2C=N2)cc1, barrier 291 ± 4 kJ/mol
* C=C(O)CN1CC1c1ccc(F)cc1, barrier 300 ± 4 kJ/mol  ([1,3] hydrogen shift)

Start: OC1CN1C1CC1
* O=CCNC1CC1, barrier 177 ± 2 kJ/mol
* [CH2-]/[N+](=C\O)C1CC1, barrier 204 ± 2 kJ/mol  (ring opening)
* C/C(O)=N/C1CC1, barrier 242 ± 9 kJ/mol
* C/C(O)=N\C1CC1, barrier 246 ± 9 kJ/mol
* CN(C=O)C1CC1, barrier 308 ± 2 kJ/mol
* C1=CN1C1CC1.O, barrier 363 ± 2 kJ/mol  (loss of water)

Start: COC(=O)[C@H]1CN1[C@H]1CO1
* COC(=O)C1CN1CC=O, barrier 221 ± 3 kJ/mol
* COC(=O)C1CN1C(C)=O, barrier 256 ± 9 kJ/mol

Start: CC(=O)CC1CN1c1ccc(F)cc1
* CC(=O)C/C(C)=N\c1ccc(F)cc1, barrier 267 ± 9 kJ/mol

Start: C[Si](C)(C)N1CC1
* C[Si](C)(C)[NH+]1[CH-]C1, barrier 275 ± 2 kJ/mol  ([1,2] hydrogen shift)
* C1=NC1.C[SiH](C)C, barrier 357 ± 2 kJ/mol
* C.C=[Si](C)N1CC1, barrier 380 ± 2 kJ/mol  (loss of methane)

Start: CC(C)(C)N1CC1c1ccc(N)cc1
* CC(C)(C)/N=C/Cc1ccc(N)cc1, barrier 418 ± 9 kJ/mol

Start: ClCN1CC1c1ccccc1
* Cl/C=N\C/C=C1\C=CC=CC1, barrier 258 ± 4 kJ/mol
* Cl[C@H]1[C@H]2CC=CC=C2[C@@H]2CN21, barrier 433 ± 9 kJ/mol

Start: C1CC(C2CN2C2CC2)C1
* C=[N+]([CH-]C1CCC1)C1CC1, barrier 202 ± 3 kJ/mol  (ring opening)
* C/C(=N\C1CC1)C1CCC1, barrier 239 ± 9 kJ/mol
* C=C(NC1CC1)C1CCC1, barrier 272 ± 3 kJ/mol
* C=C.C=CC1CN1C1CC1, barrier 278 ± 9 kJ/mol  (retro-[2+2] cycloaddition)
* C1CC(CCN=C2CC2)C1, barrier 293 ± 9 kJ/mol
* C=CCN1CC1C1CCC1, barrier 296 ± 9 kJ/mol

Start: CON1CC1[N+](=O)[O-]
* CO/N=C\C[N+](=O)[O-], barrier 201 ± 9 kJ/mol
* CON1CC1ON=O, barrier 280 ± 2 kJ/mol  ([1,2] shift of a group)
* C1=NC1.C[O-].O=[N+]=O, barrier 285 ± 9 kJ/mol
* CON1C=C1.O=NO, barrier 287 ± 2 kJ/mol

Start: NCC1CN1CO
* C=O.NCC1CN1, barrier 196 ± 2 kJ/mol  (loss of formaldehyde)
* C=NC(CN)CO, barrier 257 ± 2 kJ/mol